Computed activation energies (electronic energies, gas phase; relative to separate molecules; closed-shell steps only; from a machine-learned potential)

reaction, barrier (kcal/mol)
CC(=O)CC(O)(O)CC(C)(C)C>>C=C(C)O.CC(C)(C)CC(=O)O,33.9 ± 0.5
CC(=O)CC(O)(O)CC(C)(C)C>>CC(=O)CC(=O)CC(C)(C)C.O,43.7 ± 0.5
CC(=O)CC(O)(O)CC(C)(C)C>>CC(=O)C/C(O)=C/C(C)(C)C.O,76.8 ± 0.5
CC(=O)CC(O)(O)CC(C)(C)C>>CC(=O)CC(C)(C)CC(C)(O)O,96.2 ± 0.5
CCCNC1CS1>>CCC/[NH+]=C/C[S-],23.9 ± 0.5
CCCNC1CS1>>CCCNCC=S,43.9 ± 0.5
CCCNC1CS1>>C=C(S)NCCC,62.8 ± 2.1
CC#CC(O)(O)Cc1ccc(C)cc1>>C#CC.Cc1ccc(CC(=O)O)cc1,64.7 ± 0.6
CC#CC(O)(O)Cc1ccc(C)cc1>>CC#C[C@@]1(O)CC2=CC=C(C)C[C@@H]2O1,82.2 ± 0.7
NC(O)(O)CS>>N.O=C(O)CS,34.8 ± 0.4
NC(O)(O)CS>>NC(=O)CS.O,34.9 ± 0.4
NC(O)(O)CS>>N=C(O)CS.O,53.8 ± 0.4
NC(O)(O)CS>>N/C(O)=C\S.O,60.8 ± 0.4
NC(O)(O)CS>>NC(O)(S)CO,74.0 ± 0.4
NC(O)(O)CS>>CS.NC(=O)O,82.6 ± 0.4
COC(=O)CC(O)(O)c1ccc(Cl)cc1>>COC(=O)CC(=O)c1ccc(Cl)cc1.O,47.0 ± 1.1
COC(=O)CC(O)(O)c1ccc(Cl)cc1>>COC(=O)/C=C(\O)c1ccc(Cl)cc1.O,58.7 ± 1.1
ClCC1=CCON1>>N=C(CCl)CC=O,40.8 ± 2.1
ClCC1=CCON1>>ClCc1ccon1.[H][H],53.4 ± 0.5
ClCC1=CCON1>>C=C/C(CCl)=[NH+]\[O-],57.4 ± 2.1
ClCC1=CCON1>>C=C1C=CON1.Cl,60.9 ± 0.5
C=C=C/C=C(/OC)C(=C)F>>C=C1C=CC(OC)=C(F)C1,21.4 ± 0.7
O=C=C=C=S.OC/C=C/Br>>O=C=CC(=S)C(Br)/C=C\O,39.6 ± 0.7
O=C=C=C=S.OC/C=C/Br>>O=C(C=C=S)C(Br)/C=C\O,40.9 ± 0.7
O=C=C=C=S.OC/C=C/Br>>O=C=C(C=S)C(Br)/C=C\O,42.3 ± 0.7